Computed activation energies (gas phase, electronic energies; relative to separate molecules; closed-shell steps only; ±3 kJ/mol)

{"reactant": "CCP(C)S.N=C1CNC1N", "reactions_kj_mol": [{"product": "CCP(C)SCNC(N)C=N", "barrier": 232}]}